Easiest reactions found, calculated (gas phase, electronic energies; reactants and products apart; closed-shell steps only; machine-learned potential)

reaction, barrier, reaction energy (kJ/mol)
C=NCONC.N#CC1(O)NO1>>CNO/C=N\C/N=C/C1(O)NO1  131 ± 4  -82 ± 4
C=NC(C)(N)C(O)=C=CC>>C/C(N)=N\CC(C)C#CO  165 ± 3  1 ± 3
C=NC(C)(N)C(O)=C=CC>>C=NC(C)=N.CCC#CO  255 ± 3  115 ± 3
C=NC(C)(N)C(O)=C=CC>>C=NC(=C)N.CCC#CO  283 ± 3  138 ± 3
C=NC(C)(N)C(O)=C=CC>>C=CC#CC(C)(N)N=C.O  321 ± 3  68 ± 3
C=NC(C)(N)C(O)=C=CC>>C=NC(=C)C(O)=C=CC.N  323 ± 3  75 ± 3
C=NC(C)(N)C(O)=C=CC>>C=NC1(C)NC(CC)=C1O  360 ± 3  -8 ± 3
C=NC(C)(N)C(O)=C=CC>>C=NC(C)N.CC=C=C=O  393 ± 3  79 ± 3
N#C[C@@H]1O[C@@H]1[SiH3]>>N#C/C=C/O[SiH3]  192 ± 9  -185 ± 2
N#C[C@@H]1O[C@@H]1[SiH3]>>C=C(C#N)O[SiH3]  218 ± 9  -169 ± 2
N#C[C@@H]1O[C@@H]1[SiH3]>>N#CC(=O)C[SiH3]  266 ± 9  -117 ± 2
N#C[C@@H]1O[C@@H]1[SiH3]>>C=[SiH2].N#CC=O  270 ± 2  100 ± 2
N#C[C@@H]1O[C@@H]1[SiH3]>>N#CC(O)C=[SiH2]  274 ± 2  10 ± 2
N#C[C@@H]1O[C@@H]1[SiH3]>>N=C=COC=[SiH2]  286 ± 2  195 ± 2
C=CC1(C(C)=O)CN1>>C=C/C(C=N)=C(\C)O  235 ± 9  -69 ± 2
C=CC1(C(C)=O)CN1>>C/C=C(\C=N)C(C)=O  267 ± 9  -68 ± 2
C[Si@@H](C#N)[C@H](Cl)C(N)N>>C[Si@@H](C#N)[C@H](Cl)C=N.N  236 ± 3  73 ± 3
C[Si@@H](C#N)[C@H](Cl)C(N)N>>C[Si@H]1C(=N)N[C@H](N)[C@H]1Cl  314 ± 3  42 ± 3
COCC(N)C=O>>COCC(O)C=N  191 ± 2  10 ± 2
COCC(N)C=O>>C=C(N)C=O.CO  252 ± 2  24 ± 2
COCC(N)C=O>>COC.N=CC=O  278 ± 9  96 ± 2
COCC(N)C=O>>C=O.CO/C=C/N  283 ± 2  122 ± 2
COCC(N)C=O>>COC/C(N)=C\O  292 ± 2  24 ± 2
COCC(N)C=O>>CO.O=CC1CN1  352 ± 2  107 ± 2
CC(C)C(O)(F)/C(CN)=N\N>>CC(C)/C(O)=C(\CN)N=N.F  155 ± 3  79 ± 3
CC(C)C(O)(F)/C(CN)=N\N>>CC(C)C(=O)/C(CN)=N\N.F  181 ± 3  36 ± 3
CC(C)C(O)(F)/C(CN)=N\N>>CC(C)/C(F)=C(/CN)N=N.O  244 ± 3  120 ± 3
CC(C)C(O)(F)/C(CN)=N\N>>CC(C)[C@@](O)(F)[C@@H](CN)N=N  297 ± 3  36 ± 3
CC(C)C(O)(F)/C(CN)=N\N>>C=CC.NC/C(NN)=C(/O)F  308 ± 3  186 ± 3
CC(C)C(O)(F)/C(CN)=N\N>>CC(C)C(O)(F)/C(=C/N)NN  327 ± 3  34 ± 3
CNC1=NC(NCS)C1>>C=C(/N=C/NCS)NC  95 ± 3  -26 ± 3
CNC1=NC(NCS)C1>>CNC1=NC([NH2+]C[S-])C1  140 ± 3  83 ± 3
CNC1=NC(NCS)C1>>C=C(/N=C\NCS)NC  157 ± 3  -9 ± 3
CNC1=NC(NCS)C1>>C=NC1CC(NC)=N1.S  164 ± 3  71 ± 3
CNC1=NC(NCS)C1>>CNC(=N)C/C=N/CS  251 ± 3  -49 ± 3
CNC1=NC(NCS)C1>>CNC1CC=N1.N=CS  271 ± 3  118 ± 3
CNC1=NC(NCS)C1>>CN=C=NC(C)NCS  384 ± 3  -10 ± 3
CC(C)(F)OC=O>>CC(C)=O.O=CF  210 ± 2  57 ± 2
CC(C)(F)OC=O>>C=C(C)F.O=CO  211 ± 2  86 ± 2
CC(C)(F)OC=O>>CC(C)(O)F.[C-]#[O+]  265 ± 2  24 ± 2
CC(C)(F)OC=O>>CC(C)F.O=C=O  329 ± 2  -58 ± 2
CC(C)(F)OC=O>>CC(=O)F.CC=O  356 ± 2  51 ± 2
C=CC(C)(O)CCCC>>C/C=C(/C)O.C=CCC  245 ± 2  81 ± 2
C=CC(C)(O)CCCC>>CCCCC(C)C(C)=O  306 ± 2  -63 ± 2
C=CC(C)(O)CCCC>>C=C=C(C)O.CCCC  334 ± 2  143 ± 2
C=CC(C)(O)CCCC>>C=CC(C)=O.CCCC  358 ± 2  36 ± 2
C=CC(C)(O)CCCC>>C=C.CCCCC(C)=O  362 ± 2  47 ± 2
C=CC(C)(O)CCCC>>C.C=CC(=O)CCCC  366 ± 2  27 ± 2
C=CC(C)(O)CCCC>>C[C@@H]1CC[C@@](C)(O)[C@H]1C  384 ± 2  -79 ± 2
FC1=C(C(=S)S)[SiH2]CC1>>FC12CC[SiH2]C1=C(S)S2  158 ± 3  68 ± 3
FC1=C(C(=S)S)[SiH2]CC1>>FC1=CC[SiH2]C1=C=S.S  283 ± 9  112 ± 3
FC1=C(C(=S)S)[SiH2]CC1>>FC1=CC[SiH2]C1=C(S)S  288 ± 3  43 ± 3
FC1=C(C(=S)S)[SiH2]CC1>>F[C@@H]1CC[Si@H]2SC(S)=C12  297 ± 3  -4 ± 3
C=C(C)NC=N.CC1N/C1=C/Cl>>C[C@@H]1N=C1[C@@H](Cl)C(C)(C)NC=N  125 ± 4  -127 ± 4
C=C(C)NC=N.CC1N/C1=C/Cl>>C=C(C)N[C@@H](N)[C@@H](Cl)C1=C(C)N1  215 ± 4  44 ± 4